Computed barriers and reaction energies (electronic energies, gas phase; products apart; closed-shell steps only; machine-learned potential)

C=C/[CH:1]=C/[O:2][CH:3](C=[CH2:4])C(C)(C)C>>C=C[CH:1](C=[O:2])[CH2:4]/C=[CH:3]/C(C)(C)C
broken O2–C3; formed C1–C4
barrier 120 ± 2 kJ/mol, ΔE = -48 ± 2 kJ/mol

C=C/[CH:1]=C/[O:2][CH:3](C(C)(C)C)[CH:4]=C>>C=C[CH2:1]C=[O:2].C=[C:4]=[CH:3]C(C)(C)C
broken O2–C3, C4–H5; formed C1–H5
barrier 244 ± 2 kJ/mol, ΔE = +98 ± 2 kJ/mol

C=C/C=C/[O:1][CH:2](C(C)(C)C)[CH:3]=C>>C=C/C=C/[OH:1].C=[C:3]=[CH:2]C(C)(C)C
broken O1–C2, C3–H4; formed O1–H4
barrier 322 ± 2 kJ/mol, ΔE = +110 ± 2 kJ/mol


CC#CC1=[C:1]=C([NH2:2])CCO1>>CC#CC1=[CH:1]C(=[NH:2])CCO1
broken N2–H3; formed C1–H3
barrier 120 ± 3 kJ/mol, ΔE = -172 ± 3 kJ/mol

CC#CC1=C=[C:1](N)[CH2:2][CH2:3][O:4]1>>CC#CC(C#[C:1]N)=[O:4].[CH2:2]=[CH2:3]
broken C1–C2, C3–O4
barrier 193 ± 3 kJ/mol, ΔE = +75 ± 3 kJ/mol

C[C:1]#C[C:2]1=C=C(N)C[CH2:3][O:4]1>>C[CH:1]=C=[C:2]=C=C(N)C[CH:3]=[O:4]
broken C2–O4, C3–H5; formed C1–H5
barrier 313 ± 3 kJ/mol, ΔE = -49 ± 3 kJ/mol


COc1c(C)c[cH:2][nH:1]1>>COC1=[N:1][CH2:2]C=C1C
broken N1–H3; formed C2–H3
barrier 172 ± 2 kJ/mol, ΔE = -14 ± 2 kJ/mol

C[c:3]1cc[nH]c1[O:2][CH3:1]>>C[C:3]1([CH3:1])C=CNC1=[O:2]
broken C1–O2; formed C1–C3
barrier 192 ± 9 kJ/mol, ΔE = -95 ± 2 kJ/mol

CO[c:1]1c(C)cc[nH:2]1>>CO[CH:1]1C(C)=CC=[N:2]1
broken N2–H3; formed C1–H3
barrier 196 ± 2 kJ/mol, ΔE = +45 ± 2 kJ/mol


CC[C@@:1]1([CH3:2])[C@H](CN)C[C@H:3]1C>>CC[C:1](C(CN)C[CH2:3]C)=[CH2:2]
broken C1–C3, C2–H4; formed C3–H4
barrier 416 ± 3 kJ/mol, ΔE = -8 ± 3 kJ/mol